Computed reactions, easiest found (gas phase, electronic energies; products apart; machine-learned potential)

Reactions of CCPC(N)(F)C#N

| product | barrier (kcal/mol) | reaction energy (kcal/mol) | kind |
|---|---|---|---|
| CCPC(=N)C#N.F | 44.3 ± 0.6 | +11.2 ± 0.6 | loss of hydrogen fluoride |
| CC/P=C(/N)C#N.F | 44.3 ± 0.6 | +5.9 ± 0.6 | loss of hydrogen fluoride |
| CCP1C(=N)C1(N)F | 87.1 ± 0.6 | +25.8 ± 0.6 |  |

* * *

Reactions of C[C@@H]1CCS[C@]1(Cl)Br

| product | barrier (kcal/mol) | reaction energy (kcal/mol) | kind |
|---|---|---|---|
| CC1CC[S+](Cl)[C-]1Br | 36.2 ± 0.6 | +23.6 ± 0.6 | [1,2] shift of a group |
| CC1=C(Br)SCC1.Cl | 42.9 ± 0.6 | +11.9 ± 0.6 | loss of hydrogen chloride |
| C[C@@]1(Br)CCS[C@@H]1Cl | 59.2 ± 0.6 | -3.4 ± 0.6 |  |

* * *

Reactions of C#C[C@@]1(N)SCOC[C@H]1N

| product | barrier (kcal/mol) | reaction energy (kcal/mol) | kind |
|---|---|---|---|
| C#C/C(N)=C(/N)COCS | 53.9 ± 0.7 | +8.9 ± 0.7 |  |
| C=C=C(N)SCOCC=N | 55.6 ± 0.7 | +17.2 ± 0.7 |  |
| C#CC(=N)C(N)COCS | 56.5 ± 0.7 | +17.2 ± 0.7 |  |
| C=C=C(N)SCO/C=C/N | 64.8 ± 2.1 | +20.3 ± 0.7 |  |
| NC1=C2C[C@H](OCS2)[C@H]1N | 79.0 ± 2.1 | -4.1 ± 0.7 |  |
| C=C1N[C@@H]2COCS[C@]12N | 81.6 ± 0.7 | -6.0 ± 0.7 |  |
| NC1=C2CNC1COCS2 | 82.0 ± 2.1 | -5.3 ± 0.7 |  |